Computed reactions and their energies (gas phase, no zero-point energy; products apart; closed-shell steps only; ±0.6 kcal/mol)

**C=CC(N)CCC**
- C/C=C/N.C=CC: ΔE = 18.6 kcal/mol  (loss of propene)
- C=[C-]C([NH3+])CCC: ΔE = 69.1 kcal/mol  ([1,3] hydrogen shift)
- C=C/C=C/CC.N: ΔE = 9.7 kcal/mol  (loss of ammonia)
- CCCC(=N)CC: ΔE = -10.6 kcal/mol
- C[C@@H]1CCC[C@H]1N: ΔE = -17.5 kcal/mol
- C=C.CCCC=N: ΔE = 19.5 kcal/mol  (loss of ethylene)


**C=C[C@@H](P)[C@H](C)N(C)CC**
- C/C=C/P.C=CN(C)CC: ΔE = 15.3 kcal/mol
- CCN(C)[C@@H](C)[C@@H]1P[C@@H]1C: ΔE = -7.0 kcal/mol
- C=CCP.C=CN(C)CC: ΔE = 16.4 kcal/mol
- C=C=CP.C[CH-][NH+](C)CC: ΔE = 92.4 kcal/mol


**CC(N)(C#N)c1ccc(Cl)cc1**
- CC(=N)C#N.Clc1ccccc1: ΔE = 20.1 kcal/mol


**C/N=N/CC(N)=O**
- C=NNC.N=C=O: ΔE = 18.4 kcal/mol  (loss of isocyanic acid)


**CC(N)(C#N)C1CC1**
- C=C(C#N)C1CC1.N: ΔE = 17.1 kcal/mol  (loss of ammonia)
- C1=CC1.CC(N)=C=N: ΔE = 82.4 kcal/mol


**CCSC(=S)NC**
- CCS/C(S)=N\C: ΔE = 15.3 kcal/mol  ([1,3] hydrogen shift)
- C=C.CNC(=S)S: ΔE = 29.4 kcal/mol  (loss of ethylene)
- CCS.CN=C=S: ΔE = 19.4 kcal/mol
- CCSC(=N)SC: ΔE = 8.2 kcal/mol  ([1,3] shift of a group)
- CNC1(S)CCS1: ΔE = 22.2 kcal/mol


**CS(=O)C(N)(C#N)CS**
- CSO.N#CC1(N)CS1: ΔE = 18.4 kcal/mol
- C[SH]=O.N#CC(=N)CS: ΔE = 28.5 kcal/mol
- C=S=O.N=C=C(N)CS: ΔE = 43.5 kcal/mol
- [CH2-][S+](O)C(N)(C#N)CS: ΔE = 30.2 kcal/mol  ([1,3] hydrogen shift)
- C=S.C[S+](O)[C-](N)C#N: ΔE = 50.7 kcal/mol
- C=S.CS(=O)C(N)=C=N: ΔE = 55.0 kcal/mol
- CS(=O)C1(N)CSC1=N: ΔE = 6.1 kcal/mol
- C=S.CS(=O)C(N)C#N: ΔE = 29.7 kcal/mol


**C[C@@H](O)O[C@@H]1BC1**
- C[C@H]1BC[C@@H](O)O1: ΔE = -37.9 kcal/mol
- BC(=C)OC(C)O: ΔE = -20.7 kcal/mol
- OC1CBCCO1: ΔE = -43.1 kcal/mol
- CC=O.OC1BC1: ΔE = 14.4 kcal/mol  (loss of acetaldehyde)


**C#CCC(N)(C#N)COC**
- C=C=C.COCC(=N)C#N: ΔE = 19.9 kcal/mol
- C#C/C=C(/C#N)COC.N: ΔE = 12.5 kcal/mol  (loss of ammonia)
- C=C1CC(N)(C#N)C1.C=O: ΔE = -0.2 kcal/mol  (loss of formaldehyde)


**CC#CC(C)(C)CS**
- C=S.CC=C=C(C)C: ΔE = 29.1 kcal/mol
- C/C=C1/SCC1(C)C: ΔE = -15.0 kcal/mol
- C=S.CC#CC(C)C: ΔE = 28.6 kcal/mol
- C#CC.C=C(C)CS: ΔE = 26.7 kcal/mol


**N#COC1=CCC1**
- C=CC(=C)OC#N: ΔE = -10.2 kcal/mol  (ring opening)
- O=C=NC1=CCC1: ΔE = -28.9 kcal/mol  ([1,3] shift of a group)


**N#CC1(F)CN/C(=C/N)SS1**
- N#CC1(F)CN=C(CN)SS1: ΔE = -1.8 kcal/mol  ([1,3] hydrogen shift)